Calculated reactions, lowest barriers found (gas phase, no zero-point energy; reactants and products apart; closed-shell steps only; from a machine-learned potential)

{
  "reactant": "CC1(S)CBOC1",
  "reactions_kj_mol": [
    {
      "product": "CC1=CBOC1.S",
      "barrier": 253,
      "reaction_energy": 62,
      "error": 2,
      "type": "loss of hydrogen sulfide"
    },
    {
      "product": "CC1(C)COBS1",
      "barrier": 261,
      "reaction_energy": -88,
      "error": 2
    },
    {
      "product": "CC1(S)C=[O+][BH2-]C1",
      "barrier": 269,
      "reaction_energy": 150,
      "error": 2,
      "type": "hydrogen shift"
    },
    {
      "product": "C=C1CBOC1.S",
      "barrier": 281,
      "reaction_energy": 95,
      "error": 2,
      "type": "loss of hydrogen sulfide"
    },
    {
      "product": "COBCC(C)=S",
      "barrier": 323,
      "reaction_energy": 58,
      "error": 2
    },
    {
      "product": "CBOCC(C)=S",
      "barrier": 324,
      "reaction_energy": 51,
      "error": 9
    }
  ]
}

{
  "reactant": "C[C@@H]1C[C@]2(C)[BH2-][O+]12",
  "reactions_kj_mol": [
    {
      "product": "C[C@@H]1C[C@@H](C)BO1",
      "barrier": 51,
      "reaction_energy": -259,
      "error": 2
    },
    {
      "product": "C=C1[BH2-][OH+]C(C)C1",
      "barrier": 134,
      "reaction_energy": -53,
      "error": 2
    },
    {
      "product": "BO[C@@]1(C)C[C@H]1C",
      "barrier": 155,
      "reaction_energy": -121,
      "error": 2
    }
  ]
}

{
  "reactant": "O=C1N2CC12Br.OC(=S)CCS",
  "reactions_kj_mol": [
    {
      "product": "O=C(CCS)SC(=O)C1(Br)CN1",
      "barrier": 43,
      "reaction_energy": -171,
      "error": 4
    },
    {
      "product": "O=C1S[C@@](O)(CCS)N2C[C@]12Br",
      "barrier": 103,
      "reaction_energy": -206,
      "error": 4
    }
  ]
}

{
  "reactant": "C[Si]1(C)CCC1.O/C(F)=C/OP",
  "reactions_kj_mol": [
    {
      "product": "C[Si]1(C)CCC[C@@H]([C@@](O)(F)P)O1",
      "barrier": 249,
      "reaction_energy": -308,
      "error": 4
    },
    {
      "product": "CCC[Si](C)(C)/C(OP)=C(\\O)F",
      "barrier": 257,
      "reaction_energy": -118,
      "error": 4
    },
    {
      "product": "C[Si]1(C)CCC[C@@](O)(F)[C@@H](P)O1",
      "barrier": 259,
      "reaction_energy": -314,
      "error": 4
    },
    {
      "product": "C[Si](C)(F)CCC/C(O)=C\\OP",
      "barrier": 271,
      "reaction_energy": -311,
      "error": 4
    },
    {
      "product": "CC(F)(COP)O[Si]1(C)CCC1",
      "barrier": 305,
      "reaction_energy": -243,
      "error": 4
    }
  ]
}

{
  "reactant": "CC1=N[C]OC1SN=C=O",
  "reactions_kj_mol": [
    {
      "product": "C/C(=C/SN=C=O)N=C=O",
      "barrier": 67,
      "reaction_energy": -230,
      "error": 3,
      "type": "ring opening"
    }
  ]
}

{
  "reactant": "CC(=S)C(=O)S",
  "reactions_kj_mol": [
    {
      "product": "CC1(S)SC1=O",
      "barrier": 119,
      "reaction_energy": 41,
      "error": 2
    },
    {
      "product": "CC(=S)C(O)=S",
      "barrier": 142,
      "reaction_energy": 7,
      "error": 2,
      "type": "[1,3] hydrogen shift"
    },
    {
      "product": "C=C([S-])C(O)=[SH+]",
      "barrier": 208,
      "reaction_energy": 164,
      "error": 9,
      "type": "[1,4] hydrogen shift"
    },
    {
      "product": "C[C-]1[S+]2OC12S",
      "barrier": 229,
      "reaction_energy": 140,
      "error": 9
    }
  ]
}